Calculated start, saddle point and product (electronic energies, gas phase; ±6 kJ/mol)

COCC(OCl)OON → COCC([O-])OCl.[NH2+]=O (dissociation)

Reactant (Å):
C 1.626 -2.517 -0.178
O 0.531 -1.652 0.022
C 0.957 -0.370 0.394
C -0.284 0.493 0.530
O 0.192 1.662 1.201
Cl -1.070 2.684 1.651
O -0.762 0.762 -0.738
O -2.294 0.875 -0.625
N -2.693 2.017 -1.217
H 2.303 -2.122 -0.941
H 2.188 -2.663 0.749
H 1.227 -3.470 -0.511
H 1.485 -0.389 1.353
H 1.617 0.066 -0.362
H -1.056 0.004 1.123
H -2.266 2.809 -0.746
H -2.439 1.998 -2.198

Transition state (Å), 67 kJ/mol above it:
C 1.943 -2.421 -0.218
O 0.835 -1.561 -0.077
C 1.221 -0.297 0.373
C -0.024 0.598 0.335
O 0.333 1.703 1.183
Cl -0.945 2.784 1.352
O -0.361 0.934 -0.907
O -3.029 0.553 -0.462
N -3.348 1.722 -0.856
H 2.653 -2.026 -0.950
H 2.460 -2.561 0.737
H 1.563 -3.377 -0.565
H 1.590 -0.327 1.403
H 1.994 0.142 -0.267
H -0.891 0.061 0.748
H -2.655 2.455 -0.767
H -4.074 1.807 -1.556

Product (Å), at -49 kJ/mol:
C 1.566 -2.306 -0.514
O 0.515 -1.395 -0.282
C 0.992 -0.199 0.274
C -0.200 0.728 0.440
O 0.321 1.785 1.277
Cl -0.882 2.907 1.638
O -0.631 1.180 -0.760
O -2.901 0.550 0.194
N -2.360 1.254 -0.678
H 2.298 -1.892 -1.213
H 2.077 -2.565 0.419
H 1.126 -3.202 -0.942
H 1.449 -0.373 1.253
H 1.730 0.277 -0.380
H -1.024 0.220 0.963
H -2.372 2.267 -0.534
H -2.441 0.949 -1.648

Changing bonds at start, saddle and product (Å; atoms numbered as listed): O7-O8 1.54, 2.73, 2.54